CP(C)CS(=O)(=O)Cl with 12 partners: lowest calculated barriers found (gas phase, no zero-point energy; reactants and products apart; closed-shell steps only; ±0.8 kcal/mol)

| partner | products | barrier (kcal/mol) | reaction energy (kcal/mol) |
|---|---|---|---|
| hydrazine | CP(C)CS(=O)(=O)NN.Cl | 18 | -11 |
| methylborane | CBO[SH](=O)(Cl)CP(C)C | 19 | 6 |
| dimethylamine | CN(C)S(=O)(=O)CP(C)C.Cl | 19 | -9 |
| dimethylborane | CB(C)OS(=O)CP(C)C.Cl | 24 | -41 |
| hydrogen fluoride | CP(C)CS(=O)(O)(F)Cl | 35 | 31 |
| ethanol | CCOS(=O)(=O)CP(C)C.Cl | 38 | -10 |
| formonitrile oxide | C#N.CP(C)(=O)CS(=O)(=O)Cl | 39 | -84 |
| methanethiol | CSS(=O)(=O)CP(C)C.Cl | 40 | -5 |
| water | CP(C)CS(=O)(=O)O.Cl | 42 | -7 |
| vinyl alcohol | CP(C)CS(=O)(=O)CC(O)Cl | 43 | -24 |
| pyrrole | CP(C)CS(=O)(O)(Cl)n1cccc1 | 52 | 39 |
| methyl vinyl ether | COCCCP(C)CS(=O)(=O)Cl | 94 | -18 |